Calculated relative energies of isomers, kJ/mol (gas phase, electronic energies; best shapes found; ±3 kJ/mol)

isomer,energy
C=C1P(F)[C@@H](C)[C@]1(C)F,0
C=C1P[C@@](C)(F)[C@]1(C)F,103
C=C1[C@@](C)(F)[C@]1(C)PF,118

---

isomer,energy
CC1=CNC(C(=S)Cl)=CC1,0
CC1(C)C=NC(C(=S)Cl)=C1,27
CC1C=NC(C(=S)Cl)=CC1,30
C[C@H]1C=NC2=C(Cl)S[C@@H]2C1,54
C[C@@]12CN=C(C(=S)Cl)[C@@H]1C2,61
C[C@@]12C=N/C(=C(/S)Cl)[C@@H]1C2,72
C=N/C(=C\C(=C)C)C(=S)Cl,122
CC1(CN=C=C(S)Cl)C=C1,331

---

isomer,energy
C/C=C(/C)O/C=C\BO,0
C[C@@H](O)[C@@]1(C)BC=CO1,73
C[C@H]1O[C@@H]2CB[C@@]1(C)O2,102
C=C1[BH-](CC=O)[OH+]C1C,112
C=C(BCC=O)C(C)O,133
C=C(B/C=C\O)C(C)O,133
C[C@H](/B=C\C=O)[C@@H](C)O,171
CC1[OH+][BH-]2C(C=O)C21C,174
CC(O)C1=[O+]C=C[BH2-]C1,207

---

isomer,energy
CC[C@@]1(F)CCO[C@H]1C,0
CCC(F)(CC)CC=O,1
CC[C@]1(C)OCC[C@@H]1F,5
C=C[C@](F)(CC)[C@H](C)O,48
C/C=C(\F)C(C)OCC,77

---

isomer,energy
O=C(F)C1CC1,0
C=C/C=C(\O)F,68
C=C/C=C(/O)F,69
O[C@]1(F)[C@@H]2C[C@@H]21,179

---

isomer,energy
CN/C=C(\C)C(C=O)SN,0
C=C1[C@@H](NC)OC[C@H]1SN,3
CN/C=C(C)/C(=C/O)SN,13
C=C1[C@@H](NC)[C@@H](O)[C@H]1SN,66

---

isomer,energy
CCCCNCC=O,0
CCC/C=N/CCO,3
CCC/C=N\CCO,15
CCCCN1CC1O,68
[CH2-]/[N+](=C\O)CCCC,157

---

isomer,energy
CSC[SiH2]OCCl,0
COC([SiH2]Cl)SC,23
CS[SiH2]COCCl,84
CSC([SiH3])OCCl,169

---

isomer,energy
NC1CC(=O)CCS1,0
NC1CC(O)=CCS1,46
N=CCC(=O)CCS,68
C=CC(=O)CC(N)S,77
C=C(O)CCSC=N,89
O=C1CC[NH2+]C([S-])C1,109

---

isomer,energy
C=C[C@@]1(O)NC[C@@](C)(O)N1,0
C=CC(N)(CC(C)=O)NO,151
C[C@H]1O[C@]2(C)C[C@@]1(NO)N2,200
C=C[C@@]1(NO)C[C@@](C)(O)N1,203